Calculated reactions, lowest barriers found (gas phase, no zero-point energy; ±0.03 eV)

# CCP1[C@H](N)CS[C@H]1N

| product | barrier (eV) | reaction energy (eV) | kind |
|---|---|---|---|
| CCP(C=N)C(N)CS | 1.99 | 0.68 |  |
| CCP1(N)=CCSC1N | 3.40 | 0.44 | [1,2] shift of a group |
| CCP(C=N)C(N)SC | 4.24 | 0.67 |  |